Calculated relative energies of isomers, kcal/mol (gas phase, no zero-point energy; best shapes found; machine-learned potential, ±0.6 kcal/mol)

COOC(=O)CCC(=O)O  0.0
COOC1(O)CCC(=O)O1  5.3
COOC1(O)CC=C(O)O1  31.1
COOC1=CCC(O)(O)O1  34.1

CCC(=C=C=S)/C(P)=C/F  0.0
CC1C(=C=S)/C1=C(\P)CF  15.8
CCC1=C(P)C(F)SC#C1  23.0

CC1=CP(S)CN1N  0.0
C/C=C1/SP1CNN  26.9
CC#CP(S)CNN  32.4
CC(=C=PS)CNN  32.5

CC(Cl)(C=C=S)OC=O  0.0
CC(Cl)=C=C(S)OC=O  16.2
CC(Cl)(C#CS)OC=O  16.8

CC1N=C(CO)CO1  0.0
C/C=N/C(=C\O)CO  9.1
C/C=N/C(C=O)CO  10.4
CC1N/C(=C/O)CO1  10.6
C/C=N\C(C=O)CO  11.9
C=CN=C(CO)CO  19.8
C/C=N\C1(CO)CO1  29.4
CC1=[NH+][C-](CO)CO1  43.7

CC(=O)C(=S)C(=O)NC=O  0.0
CC(=O)OCN1C(=O)C1=S  33.9
CC(=O)C(=S)C1=NOCO1  56.0
CC(=O)C(=S)C(=O)N1CO1  76.0

C1SC2=C(CNC2)S1  0.0
C=NCC1=CSCS1  10.1
C1S[C@@H]2CN3C[C@@]23S1  27.4
[CH2-]/[NH+]=C/C1=CSCS1  34.2
C1S[C@@H]2CN3C[C@]23S1  47.8

C[C@@H]1N=C[C@H](Br)N1S  0.0
C=CN(S)C(Br)C=N  20.6
C=C/[N+]([S-])=C/C(N)Br  22.3
S/N=C\CN/C=C/Br  25.0
C/C=[N+](\S)[C-](Br)C=N  51.7

C=C/C(=C\Cl)CC(N)(O)[SiH2]F  0.0
N[C@@]1(O)CC([C@H](F)Cl)=CC[SiH2]1  23.2
C/C=C1/C[C@@](N)(O)[SiH2][C@]1(F)Cl  33.6
O[C@@]1([SiH3])CC([C@H](F)Cl)=CCN1  37.1
C[C@@H]1N[C@](O)([SiH3])C/C1=C(\F)Cl  39.3
C=C/C(CC(N)(O)[SiH3])=C(/F)Cl  53.0

O=C=C1CBCC1  0.0
C=C1CCBC1=O  4.0
C=CC(=C)C1=[O+][BH2-]1  22.3
B1CCC2=C1OC2  28.2
C=C1CCB=C1O  40.8